Computed reactions and their energies (gas phase, electronic energies; reactants and products apart; closed-shell steps only; from a machine-learned potential)

Start: NCC(=O)/C=N/C(N)N

| product | reaction energy (eV) | kind |
|---|---|---|
| N/C=N/C(N)C(=O)CN | -0.33 ± 0.03 | [1,3] shift of a group |
| N.N=C/N=C/C(=O)CN | 0.59 ± 0.03 | loss of ammonia |
| NCC(O)=C=NC(N)N | 0.99 ± 0.03 | [1,3] hydrogen shift |


Start: C=C(C)C=C=C1NO1

| product | reaction energy (eV) | kind |
|---|---|---|
| C=C(C)/C=C1\NC1=O | -2.32 ± 0.02 | [1,3] shift of a group |
| C=C(C)C=C=C1[N-][OH+]1 | 1.52 ± 0.03 | [1,2] hydrogen shift |
| C=C(C)C=C=C=NO | -0.80 ± 0.02 |  |
| C=C(C)/C=C1\C2ON12 | 0.39 ± 0.02 |  |


Start: CC[C@]1([C@H](C)N)[BH2-][OH+]1

| product | reaction energy (eV) | kind |
|---|---|---|
| CC[C@]1([C@H](C)N)BO1.[H][H] | 0.58 ± 0.02 | loss of hydrogen |
| BN[C@@H](C)[C@@H](O)CC | -1.32 ± 0.02 |  |


Start: C=C=C([C@H](C)Cl)[C@@](C)(Br)CC

| product | reaction energy (eV) | kind |
|---|---|---|
| Br.C=C=C(C(=C)CC)C(C)Cl | 0.86 ± 0.04 | loss of hydrogen bromide |
| Br.C#C/C(=C(\C)CC)C(C)Cl | 0.85 ± 0.03 | loss of hydrogen bromide |
| C=CCl.CC#CC(C)(Br)CC | 1.14 ± 0.03 |  |
| C/C=C(\C)Br.CC#CC(C)Cl | 1.09 ± 0.03 |  |
| C=C.C=C/C(=C(\C)Br)C(C)Cl | 0.79 ± 0.03 | loss of ethylene |
| C[C@H](Cl)C1=CC[C@@H](C)[C@]1(C)Br | -1.37 ± 0.03 |  |


Start: N#CC1CN=N1.N#COC(N)F

| product | reaction energy (eV) | kind |
|---|---|---|
| N#C[C@H]1C=NN1C(=N)O[C@@H](N)F | -1.19 ± 0.04 | addition |
| N=C(N=C=C1CN=N1)OC(N)F | 0.02 ± 0.04 | addition |
| N#CO[C@H](F)NC(=N)[C@H]1CN=N1 | -0.51 ± 0.04 | addition |


Start: CC1N=N[SiH2]1

| product | reaction energy (eV) | kind |
|---|---|---|
| CC=[SiH2].N#N | -1.18 ± 0.02 | retro-[2+2] cycloaddition |
| C/C=N/N=[SiH2] | 0.35 ± 0.02 | ring opening |
| CC1N=[NH+][SiH-]1 | 0.39 ± 0.02 | [1,2] hydrogen shift |
| C1=NN[SiH2]C1 | -1.56 ± 0.02 |  |


Start: C1=C2NOC2=CC1.CC1=NC1(C)F

| product | reaction energy (eV) | kind |
|---|---|---|
| CC1=N[C@H]2C[C@H](C3=C2ON3)[C@]1(C)F | -1.92 ± 0.04 |  |
| CC1=N[C@]1(F)C[C@H]1CCC2=C1NO2 | -0.99 ± 0.04 | addition |
| C[C@]1(F)N=C1C[C@H]1CCC2=C1ON2 | -0.93 ± 0.04 | addition |
| CC1=N[C@]1(F)C[C@@H]1CCC2=C1ON2 | -0.95 ± 0.04 | addition |


Start: B[SiH2]C(=C)C.C[C@H]1C(=S)[C@H]1Cl

| product | reaction energy (eV) | kind |
|---|---|---|
| B[SiH2]C(=C)C[C@]1(S)[C@@H](Cl)[C@H]1C | -1.42 ± 0.03 | addition |
| B[SiH2]C(C)(C)SC1=C(C)C1Cl | -0.92 ± 0.03 | addition |